Calculated reactions, lowest barriers found (gas phase, electronic energies)

# C=C1CNC(=C=C=N)C1
→ C=C1CN=C(C=C=N)C1: ΔE = -16 ± 1 kcal/mol, barrier 43 ± 1 kcal/mol
→ C=C1CC(=N)C(=C=N)C1: ΔE = -17 ± 1 kcal/mol, barrier 59 ± 2 kcal/mol
→ C=C1CN/C(=C/C#N)C1: ΔE = -38 ± 1 kcal/mol, barrier 69 ± 1 kcal/mol